Calculated reactions, lowest barriers found (gas phase, electronic energies; relative to the pair in contact; products in contact; machine-learned potential)

C#N.C=[N+]([O-])[O-]
- C=[N+]([O-])O.[C-]#N: energy change 2.8 ± 0.5 kcal/mol, barrier 3.6 ± 0.5 kcal/mol
- C=[NH+][O-].N#C[O-]: energy change -41.4 ± 0.4 kcal/mol, barrier 47.8 ± 0.4 kcal/mol
- C=[N+]([O-])/N=C\[O-]: energy change -11.6 ± 0.4 kcal/mol, barrier 57.0 ± 0.8 kcal/mol
- N=CO.[C-]#[N+][O-]: energy change -25.1 ± 0.4 kcal/mol, barrier 72.9 ± 0.5 kcal/mol

* * *

C=C=CC1CO1.C=C[O-]
- C=CO.[CH-]=C=CC1CO1: energy change 8.8 ± 0.4 kcal/mol, barrier 10.6 ± 0.4 kcal/mol
- CC=O.[CH2-]C#CC1CO1: energy change 10.3 ± 0.4 kcal/mol, barrier 21.0 ± 0.4 kcal/mol
- C=COC/[C-]=C/C1CO1: energy change 18.2 ± 0.4 kcal/mol, barrier 21.5 ± 0.4 kcal/mol
- C=C=CC(C[O-])OC=C: energy change -3.1 ± 0.4 kcal/mol, barrier 23.8 ± 0.4 kcal/mol
- C=C=C/C=C/[O-].C=CO: energy change -29.9 ± 0.4 kcal/mol, barrier 42.2 ± 2.0 kcal/mol

* * *

C=C=Cc1ccco1.C=C[O-]
- C#C[CH-]c1ccco1.C=CO: energy change 4.5 ± 0.5 kcal/mol, barrier 6.6 ± 0.5 kcal/mol
- C=C([CH-]c1ccco1)CC=O: energy change -28.9 ± 0.5 kcal/mol, barrier 14.8 ± 0.4 kcal/mol
- C=COC/[C-]=C/c1ccco1: energy change 15.2 ± 0.5 kcal/mol, barrier 18.1 ± 0.5 kcal/mol

* * *

C=C=CCC#N.C=C[O-]
- C=CO.C=[C-]/C=C/C#N: energy change 1.8 ± 0.6 kcal/mol, barrier 5.7 ± 0.6 kcal/mol
- C=CO.C=[C-]/C=C\C#N: energy change 2.9 ± 0.6 kcal/mol, barrier 6.4 ± 0.6 kcal/mol
- C=CO.[CH-]=C=CCC#N: energy change 10.5 ± 0.6 kcal/mol, barrier 10.9 ± 0.6 kcal/mol
- C=CO/C([CH2-])=C/CC#N: energy change -0.7 ± 0.6 kcal/mol, barrier 17.7 ± 0.6 kcal/mol
- CC=O.[CH-]=C=CCC#N: energy change 8.9 ± 0.6 kcal/mol, barrier 18.3 ± 0.7 kcal/mol
- C=[C-]C(CC#N)OC=C: energy change 17.4 ± 0.6 kcal/mol, barrier 20.8 ± 0.6 kcal/mol
- C=COC/[C-]=C/CC#N: energy change 17.2 ± 0.6 kcal/mol, barrier 28.6 ± 0.7 kcal/mol